Calculated reaction energies (electronic energies, gas phase; reactants and products apart; from a machine-learned potential, ±0.6 kcal/mol)

reactant: C=NC(O)=S.F[C@@H](Cl)[C@@H]1C=N1
product: OC1=NCN2[C@H]([C@@H](F)Cl)[C@H]2S1
reaction energy: -44.3 kcal/mol

reactant: C=NC(O)=S.F[C@@H](Cl)[C@@H]1C=N1
product: O/C(S)=N/CC1=N[C@@H]1[C@@H](F)Cl
reaction energy: -24.8 kcal/mol

reactant: C=NC(O)=S.F[C@@H](Cl)[C@@H]1C=N1
product: C/N=C(/O)SC1=N[C@@H]1[C@@H](F)Cl
reaction energy: -21.6 kcal/mol

* * *

reactant: C=C(CO)C(=S)CN
product: NCC1=C(CO)CS1
reaction energy: 0.1 kcal/mol

reactant: C=C(CO)C(=S)CN
product: C=C(CO)C1(S)CN1
reaction energy: 14.8 kcal/mol

reactant: C=C(CO)C(=S)CN
product: C=C1COC1(S)CN
reaction energy: 12.0 kcal/mol

reactant: C=C(CO)C(=S)CN
product: C=N.CC(=C=S)CO
reaction energy: 26.6 kcal/mol